Calculated reactions and barriers (gas phase, no zero-point energy; products apart; closed-shell steps only; machine-learned potential)

C[CH:1]1C=C[CH2:2][O:3][C:4]1(C)C>>C/[CH:1]=C\C=[CH2:2].C[C:4](C)=[O:3]
broken C1–C4, C2–O3
ΔE 19.0 ± 0.4 kcal/mol, barrier 55.5 ± 0.4 kcal/mol

CC1C=CC[O:1][C:2]1(C)[CH3:3]>>CC(/C=C\C[OH:1])[C:2](C)=[CH2:3]
broken O1–C2, C3–H4; formed O1–H4
ΔE 17.0 ± 0.4 kcal/mol, barrier 69.0 ± 0.4 kcal/mol

C[CH:1]1C=CC[O:2][C:3]1(C)C>>C[C:1](/C=C\C[OH:2])=[C:3](C)C
broken C1–H4, O2–C3; formed O2–H4
ΔE 13.9 ± 0.4 kcal/mol, barrier 76.7 ± 0.4 kcal/mol

CC1C=C[CH2:1][O:2][C:3]1(C)C>>CC(/C=C\[CH:1]=[O:2])[CH:3](C)C
broken C1–H4, O2–C3; formed C3–H4
ΔE 4.5 ± 0.4 kcal/mol, barrier 92.1 ± 2.0 kcal/mol